Loss of methylamine, calculated barrier and reaction energy (gas phase, electronic energies; products apart; closed-shell steps only; from a machine-learned potential, ±3 kJ/mol)

barrier, reaction energy in kJ/mol
C[C@H]1C[C@H]1CSCN>>CN.C[C@H]1C[C@H]1C=S  258  83
CC(C)(CN)/N=C(\O)OCO>>CC(C)=NC(=O)OCO.CN  263  31
CNN1CC(F)(Cl)C1=O>>CN.O=C1N=CC1(F)Cl  288  58
CN[C@H](C)[C@H]1OCS1>>C=CC1OCS1.CN  295  89
CCC(S)(CN)SO>>CCC(=S)SO.CN  299  48
C/N=C(\C)C(C)(F)NC>>C=C(F)/C(C)=N/C.CN  310  116